Easiest reactions found, calculated (electronic energies, gas phase; reactants and products apart; closed-shell steps only; machine-learned potential)

CS[C@@]1(OC=S)CC[C@H](Cl)O1

| product | reaction energy (kcal/mol) | barrier (kcal/mol) | kind |
|---|---|---|---|
| CSC1(OC=S)CC=CO1.Cl | 20.3 ± 0.8 | 49.3 ± 0.8 | loss of hydrogen chloride |
| CSC(O)(C/C=C/Cl)OC=S | 11.5 ± 0.8 | 80.2 ± 0.8 |  |


CPC(N)/C=C\F

| product | reaction energy (kcal/mol) | barrier (kcal/mol) | kind |
|---|---|---|---|
| C=P.N/C=C/CF | 23.2 ± 0.5 | 46.1 ± 0.5 |  |
| C/P=C/C=C\F.N | 8.6 ± 0.5 | 49.2 ± 0.5 | loss of ammonia |
| CP1[C@H](CF)[C@@H]1N | -2.8 ± 0.5 | 63.3 ± 2.1 |  |
| CPC([NH3+])/[C-]=C\F | 61.2 ± 0.5 | 65.0 ± 0.5 | [1,3] hydrogen shift |
| C[PH](N)=C/C=C\F | 7.4 ± 0.5 | 69.1 ± 0.6 | [1,2] shift of a group |
| CP[C@@H]1N[C@H]1CF | 8.3 ± 0.5 | 85.4 ± 0.5 |  |


C=C(C)OC#N.C=CCC(=S)S

| product | reaction energy (kcal/mol) | barrier (kcal/mol) | kind |
|---|---|---|---|
| C=C/C=C(\S)SC(=N)OC(=C)C | -19.0 ± 0.8 | 24.2 ± 0.8 | addition |
| C=CCC(S)SCC(=C)OC#N | -10.0 ± 0.8 | 30.7 ± 0.8 | addition |
| CC(C)(C/C=C\C(=S)S)OC#N | -30.3 ± 0.8 | 35.5 ± 0.8 | addition |
| C=CCC(=S)SC(C)(C)OC#N | -21.4 ± 0.8 | 42.0 ± 0.8 | addition |


COC(=S)S.P/C=C/CSCl

| product | reaction energy (kcal/mol) | barrier (kcal/mol) | kind |
|---|---|---|---|
| COC(=S)SC(P)CCSCl | -22.6 ± 0.8 | 23.1 ± 0.8 | addition |
| COC(=S)S.PC/C=C\SCl | -0.6 ± 0.8 | 40.4 ± 0.8 |  |


COC(=O)CC(C)P(C)(C)=O

| product | reaction energy (kcal/mol) | barrier (kcal/mol) | kind |
|---|---|---|---|
| COC1=CC(C)P(C)(C)(O)O1 | 35.0 ± 0.8 | 43.3 ± 0.8 |  |
| C=P1(C)OC(O)(OC)CC1C | 45.3 ± 0.8 | 54.5 ± 0.8 |  |
| C=P(C)(O)C(C)CC(=O)OC | 36.9 ± 0.8 | 57.1 ± 0.8 | [1,3] hydrogen shift |
| COC1(O)CC(C)=P(C)(C)O1 | 56.9 ± 0.8 | 62.8 ± 0.8 |  |
| CC(C=C=O)P(C)(C)=O.CO | 42.2 ± 0.8 | 77.0 ± 0.8 | loss of methanol |
| CO/C(O)=C/C(C)P(C)(C)=O | 23.6 ± 0.8 | 79.3 ± 0.8 | [1,3] hydrogen shift |
| C.COC(=O)C/C(C)=[P+](/C)[O-] | 42.6 ± 0.8 | 100.4 ± 0.8 | loss of methane |


C/C=C(/Cl)C1(C(=O)S)C=C1

| product | reaction energy (kcal/mol) | barrier (kcal/mol) | kind |
|---|---|---|---|
| C/C=C(/Cl)C1(C(O)=S)C=C1 | 3.2 ± 0.7 | 31.2 ± 0.7 | [1,3] hydrogen shift |
| CCC(Cl)=C1C=C1.O=C=S | 0.4 ± 0.7 | 42.1 ± 0.7 |  |
| C=C[C@@]1(Cl)[C@@H]2C[C@@]21C(=O)S | -5.0 ± 0.7 | 44.1 ± 0.7 |  |
| C=C[C@@]1(Cl)C2(C=C2)[C@]1(O)S | 39.3 ± 0.7 | 54.9 ± 0.7 |  |


N=CC(O)=C=O.O=C=C=CCl

| product | reaction energy (kcal/mol) | barrier (kcal/mol) | kind |
|---|---|---|---|
| O=C1NC=C(O)C(=O)/C1=C/Cl | -87.5 ± 0.8 | 5.4 ± 0.8 | [4+2] cycloaddition |


CCOCC(C)NCCCl

| product | reaction energy (kcal/mol) | barrier (kcal/mol) | kind |
|---|---|---|---|
| CCOCC(C)[NH2+]C[CH-]Cl | 59.8 ± 0.7 | 64.5 ± 0.7 | [1,3] hydrogen shift |
| C.CCOC/C=N/CCCl | 15.7 ± 0.7 | 89.0 ± 2.1 | loss of methane |
| CCN(CCCl)C(C)CO | -2.0 ± 0.7 | 99.3 ± 2.1 |  |
| C=CCOCC.C=N.CCl | 45.5 ± 0.7 | 104.3 ± 0.7 |  |
| C/C=N\CCCl.CCOC | 21.5 ± 0.7 | 104.4 ± 0.7 |  |


CS/N=C/O.N#CC1=CC1Br

| product | reaction energy (kcal/mol) | barrier (kcal/mol) | kind |
|---|---|---|---|
| CSN(C=O)[C@@H]1[C@H](Br)[C@H]1C#N | -50.5 ± 0.8 | 11.9 ± 0.8 | addition |


CCPC(=O)Br.CNNC(C)=S

| product | reaction energy (kcal/mol) | barrier (kcal/mol) | kind |
|---|---|---|---|
| CCP(C(=O)Br)C(C)(S)NNC | -2.5 ± 0.8 | 37.8 ± 0.8 | addition |


CCC/C(O)=C(\F)C(C)C

| product | reaction energy (kcal/mol) | barrier (kcal/mol) | kind |
|---|---|---|---|
| CCCC(=O)C(F)C(C)C | -11.9 ± 0.7 | 59.4 ± 0.7 | [1,3] hydrogen shift |
| C=C.C=C(O)C(F)C(C)C | 24.6 ± 0.7 | 61.0 ± 0.7 | loss of ethylene |
| C.C/C=C(\F)C(=O)CCC | 5.0 ± 0.7 | 64.6 ± 0.7 | loss of methane |
| CCCC(O)=C=C(C)C.F | 21.8 ± 0.7 | 74.2 ± 0.7 | loss of hydrogen fluoride |
| C.C=C/C(F)=C(\O)CCC | 18.6 ± 0.7 | 81.7 ± 2.1 | loss of methane |
| CC(C)C(F)=C=O.CCC | 28.8 ± 0.7 | 92.0 ± 0.7 |  |
| CCC[C@@H](O)[C@@]1(F)C[C@H]1C | 10.0 ± 0.7 | 92.8 ± 2.1 |  |


C[BH-](C)[O+](C)C1CS1

| product | reaction energy (kcal/mol) | barrier (kcal/mol) | kind |
|---|---|---|---|
| C=C(S)[O+](C)[BH-](C)C | 4.5 ± 0.6 | 62.2 ± 2.1 |  |
| CBOC1CS1.CC | -32.3 ± 0.6 | 77.3 ± 0.6 | loss of ethane |